Computed reactions, easiest found (electronic energies, gas phase; products apart; closed-shell steps only; ±0.6 kcal/mol)

# CCOC1(C)CCON1
→ CC1=NOCC1.CCO: ΔE 3.6 kcal/mol; barrier 50.5 kcal/mol
→ C=C.CC1(O)CCON1: ΔE 16.2 kcal/mol; barrier 70.5 kcal/mol
→ C=CC(C)(NO)OCC: ΔE 11.8 kcal/mol; barrier 85.7 kcal/mol